Easiest reactions found, calculated (gas phase, no zero-point energy; reactants and products apart)

reactant: N=C=C=C1CO1.OCOCC=S
product: N=C(/C=C1\CO1)S/C=C/OCO
barrier: 19.0 ± 0.8 kcal/mol
reaction energy: -49.0 ± 0.8 kcal/mol

* * *

reactant: CC1C=C(Cl)O1
product: C/C=C/C(=O)Cl
barrier: 22.0 ± 0.4 kcal/mol
reaction energy: -34.8 ± 0.4 kcal/mol

reactant: CC1C=C(Cl)O1
product: CC1=[O+][C-](Cl)C1
barrier: 63.1 ± 0.4 kcal/mol
reaction energy: 40.2 ± 0.4 kcal/mol

reactant: CC1C=C(Cl)O1
product: C#CCl.CC=O
barrier: 69.2 ± 0.4 kcal/mol
reaction energy: 24.6 ± 0.4 kcal/mol

* * *

reactant: C1SP2OC12.CC(O)/C=C/N
product: C=COP([S-])[NH2+]/C=C/C(C)O
barrier: 31.2 ± 0.8 kcal/mol
reaction energy: -19.7 ± 0.8 kcal/mol